Computed reactions, easiest found (electronic energies, gas phase; products apart; machine-learned potential)

# CNC#CC(F)S
→ CNC#CC=S.F: barrier 169 ± 2 kJ/mol, energy change 14 ± 2 kJ/mol
→ CN=C=C=CS.F: barrier 209 ± 2 kJ/mol, energy change 26 ± 2 kJ/mol
→ CNC(S)=C=CF: barrier 213 ± 2 kJ/mol, energy change -22 ± 2 kJ/mol
→ CN=C=C=CF.S: barrier 237 ± 2 kJ/mol, energy change 76 ± 2 kJ/mol
→ CN/C=C1/SC1F: barrier 246 ± 9 kJ/mol, energy change -53 ± 2 kJ/mol
→ C/N=C\C(S)=C/F: barrier 306 ± 2 kJ/mol, energy change -81 ± 2 kJ/mol

---

# C/N=C1/CS1
→ C=NC(=C)S: barrier 200 ± 8 kJ/mol, energy change -4 ± 1 kJ/mol
→ C/N=C/C=S: barrier 230 ± 2 kJ/mol, energy change -16 ± 1 kJ/mol

---

# C=C(C)CC(=S)CC(C)=O
→ CC1=CC(=S)CC(C)(C)O1: barrier 176 ± 3 kJ/mol, energy change -72 ± 3 kJ/mol
→ C=C(C)CC(=C)S.C=C=O: barrier 236 ± 3 kJ/mol, energy change 125 ± 3 kJ/mol
→ C=C1CC(=S)CC(C)CO1: barrier 236 ± 3 kJ/mol, energy change 21 ± 3 kJ/mol
→ C=C(C)/C=C(/S)CC(C)=O: barrier 241 ± 3 kJ/mol, energy change 8 ± 3 kJ/mol
→ C=C1COC(C)CC(=S)C1: barrier 245 ± 3 kJ/mol, energy change 23 ± 3 kJ/mol
→ C=C1CSC(CC(C)=O)C1: barrier 256 ± 9 kJ/mol, energy change -53 ± 3 kJ/mol
→ CC1=CC(=S)CC(C)OC1: barrier 258 ± 3 kJ/mol, energy change 5 ± 3 kJ/mol